Easiest reactions found, calculated (electronic energies, gas phase; products apart; closed-shell steps only; ±0.6 kcal/mol)

reactant: C=C(CC(C)F)NN
product: C/C(CC(C)F)=[NH+]\[NH-]
barrier: 44.4 kcal/mol
reaction energy: +12.6 kcal/mol

reactant: C=C(CC(C)F)NN
product: C/C(CC(C)F)=N/N
barrier: 58.3 kcal/mol
reaction energy: -8.7 kcal/mol

reactant: C=C(CC(C)F)NN
product: C=C(/C=C/C)NN.F
barrier: 60.3 kcal/mol
reaction energy: +12.7 kcal/mol

reactant: C=C(CC(C)F)NN
product: C=CCC(=C)NN.F
barrier: 61.9 kcal/mol
reaction energy: +17.3 kcal/mol

reactant: C=C(CC(C)F)NN
product: C/C(CC(C)F)=[NH+]/[NH-]
barrier: 75.3 kcal/mol
reaction energy: +11.8 kcal/mol

reactant: C=C(CC(C)F)NN
product: C=C=NN.CC(C)F
barrier: 109.8 kcal/mol
reaction energy: +29.0 kcal/mol